Computed activation energies (electronic energies, gas phase; relative to separate molecules; closed-shell steps only; machine-learned potential)

product, barrier (kJ/mol)

C[NH+]1[BH2-]C(O)(CCCl)C1
BNC.C=C(O)CCCl	164 ± 3  (retro-[2+2] cycloaddition)
C[NH+](C)[BH2-]C(=O)CCCl	275 ± 3
BN(C)CC(O)CCCl	290 ± 3
C[NH+](C)[BH2-]/C(O)=C/CCl	292 ± 3

C=C(C)C/C(O)=[O+]/CC(=O)O
C=C(C)Cc1occ(O)[o+]1.O	287 ± 2  (loss of water)
C=C(C)C/C(O)=[O+]/C=C=O.O	353 ± 2  (loss of water)
C=C(C)C/C(O)=[O+]/C.O=C=O	365 ± 2  (loss of carbon dioxide)

O=C1CN=C1F.OC1=C(F)CO1
O=C1CN[C@@]1(F)[C@@]1(O)OC=C1F	138 ± 4  (addition)
OC1(OC2=C(F)CO2)CN=C1F	152 ± 4  (addition)
O=C1C=N[C@@]1(F)[C@@]1(O)OC[C@@H]1F	156 ± 4  (addition)
O=C(C/N=C/F)OC1=C(F)CO1	173 ± 4

C=NCC1CN=C1C
C=NC/C=C(\C)N=C	150 ± 2  (ring opening)
C[C@@]12CNC[C@@H]1C=N2	196 ± 3
C=C1C2CNCN1C2	206 ± 2
C=NCN1CC=C1C	210 ± 2  ([3,3] sigmatropic shift)
CN1C[C@@H]2C=N[C@@]21C	218 ± 2
C=NCC1CNC1=C	315 ± 2  ([1,3] hydrogen shift)
C=CCN=C.CC#N	322 ± 2  (retro-[2+2] cycloaddition)
CC1=N[C@@H]2CNC[C@H]12	386 ± 2

CC(C)(C#CCl)[SiH2]F
CC(C)=C=C(Cl)[SiH2]F	152 ± 2  ([1,3] shift of a group)
CC1(C)/C(=C/Cl)[SiH]1F	244 ± 2
CC(Cl)=C=C(C)[SiH2]F	327 ± 9  ([1,3] shift of a group)
CC1(C)[SiH2]/C1=C(\F)Cl	352 ± 2
C[C@@]1(C#CCl)C[Si@H]1F.[H][H]	368 ± 2  (loss of hydrogen)

CC1=CC(=O)O1.CC1OC1=C=O
CC#CC(=O)O/C(O)=C1\OC1C	212 ± 2

CC#CC1=NCC1O
C=N/C(C#CC)=C/O	116 ± 2  (ring opening)
CC=C=C=NCC=O	199 ± 2
C=C=C=C=NCCO	356 ± 2

CBC/C(Cl)=C\NOC
C=O.C[BH-]1CC(Cl)C=[NH+]1	112 ± 3  (loss of formaldehyde)
C=O.CBCC(Cl)C=N	129 ± 3  (loss of formaldehyde)
CONCC1(Cl)CB1C	157 ± 3

CC1=C=C(O)SC=N1
Cc1cc(=O)scn1	71 ± 2  ([1,3] hydrogen shift)
C/C(C#CO)=N/C=S	99 ± 2  (ring opening)
C#N.CC#CC(O)=S	121 ± 3  (retro-[4+2] cycloaddition)

NN1SCO/C1=C\F
N=N/C(=C/F)OCS	155 ± 9
[NH-][N+]1=C(CF)OCS1	180 ± 2  ([1,4] hydrogen shift)
N/N=C(\CF)OC=S	208 ± 9

S=C1C(=C=CBr)S[C@@H]2O[C@H]12
SC1=C(C#CBr)S[C@@H]2O[C@H]12	143 ± 3  ([1,5] hydrogen shift)
Brc1cc2c(s1)[C@H]1O[C@H]1S2	145 ± 3
O=CC1SC(=C=CBr)C1=S	197 ± 9
O=C1CSC(=C=CBr)C1=S	210 ± 9

CC(=C=C(N)S)C(=O)CN
CC(=C=C([NH3+])[S-])C(=O)CN	128 ± 3  ([1,3] hydrogen shift)
C/C(=C/C(N)=S)C(=O)CN	138 ± 3  ([1,3] hydrogen shift)
C/C(=C/C(=N)S)C(=O)CN	206 ± 3  ([1,3] hydrogen shift)
C/C(C1=C(S)N1)=C(/O)CN	206 ± 3
CC(=C=C=N)C(=O)CN.S	230 ± 9  (loss of hydrogen sulfide)
CC#CC(N)=S.NCC=O	249 ± 3